Isomers, calculated energies in kcal/mol (electronic energies, gas phase; best shapes found; from a machine-learned potential, ±0.7 kcal/mol)

CC(C)(C)[C@@H]1C(=O)N[C@@H]1F  0
CC(C)(C)C(=C=O)C(N)F  14
CC(C)(C)[C@@H]1C(O)=N[C@@H]1F  17
CC(C)(C)C1=C(O)NC1F  31

---

CC(=O)C(C)C/C(Cl)=C/N  0
CC(=O)C(C)C/C(Cl)=C\N  3
C[C@@H]1C[C@](Cl)(C=N)[C@]1(C)O  17
C=C1[C@H](C)C[C@]1(Cl)[C@H](N)O  20
C[C@@H]1C[C@]2(Cl)[C@H](N)O[C@]12C  22